Computed reactions and their energies (gas phase, no zero-point energy; reactants and products apart; closed-shell steps only; machine-learned potential)

CO/C=C/[SiH3].F/C=C1\NO1

| product | reaction energy (kcal/mol) | kind |
|---|---|---|
| COC1C([SiH3])C(F)[C-]2O[NH+]21 | 0.2 ± 0.7 | [3+2] cycloaddition |

CC1=CC(=O)CB1

| product | reaction energy (kcal/mol) | kind |
|---|---|---|
| B=CC(=O)/C=C/C | 42.4 ± 0.5 |  |
| CC1=CC(O)=CB1 | 15.8 ± 0.5 | [1,3] hydrogen shift |
| CC1=C=C(O)CB1 | 64.8 ± 0.5 | [1,3] hydrogen shift |
| C=C1BCC(O)=C1 | 12.0 ± 0.5 | [1,5] hydrogen shift |

C/C=C/NC(C)N=O

| product | reaction energy (kcal/mol) | kind |
|---|---|---|
| C/C=C/[N-]C(C)[NH+]=O | 24.1 ± 2.1 | [1,3] hydrogen shift |
| C/C=C/N/C=[N+](\C)[O-] | 1.2 ± 0.6 | [1,2] shift of a group |

C[C@H]1CO[C@]1(O)/N=C/Cl

| product | reaction energy (kcal/mol) | kind |
|---|---|---|
| CC(CO)C(=O)/N=C/Cl | -15.5 ± 0.6 |  |
| CC1COC1=O.N=CCl | -2.4 ± 0.6 |  |
| CC(C=O)/C(O)=N\CCl | -16.1 ± 0.6 |  |
| C=CC.O=C(O)/N=C/Cl | -4.9 ± 0.6 | retro-[2+2] cycloaddition |
| C=CCO/C(O)=N/CCl | -5.4 ± 0.6 |  |
| CCCOC(=O)/N=C/Cl | -21.0 ± 0.6 |  |